Calculated relative energies of isomers, kcal/mol (gas phase, electronic energies; best shapes found; from a machine-learned potential, ±0.6 kcal/mol)

CC1CNC(=O)CN1 < C[C@@H]1NCC(=O)[C@@H]1N < C[C@H]1C=N[C@H](O)CN1 < C[C@@H]1NC[C@]2(O)N[C@H]12 < CN[C@@H](C)[C@H]1NC1=O < C=C[C@H]1N[C@@]1(O)CN
0.0, 15.0, 21.6, 33.1, 46.9, 47.5

O=CC(O)(CC=S)OCF < O=CC1(OCF)CCSO1 < O=CC(=O)CCSOCF < C=CC(C=O)(OS)OCF
0.0, 3.9, 5.7, 25.5